Calculated reaction energies (electronic energies, gas phase; reactants and products apart; from a machine-learned potential)

Reactions of C1=CCC=C1.Cl[SiH2]Cc1ccccc1

| product | reaction energy (kcal/mol) |
|---|---|
| Cl[Si@@H](Cc1ccccc1)[C@H]1C=CCC1 | -28.5 ± 1.0 |
| Cl[SiH2]C[C@@]12C=CC=C[C@@H]1[C@@H]1C=C[C@H]2C1 | 8.2 ± 1.0 |
| Cl[SiH2]C(c1ccccc1)C1CC=CC1 | -17.3 ± 1.0 |

Reactions of C1=CCC=C1.CC#C[SiH2]Cl

| product | reaction energy (kcal/mol) |
|---|---|
| CC1=C([SiH2]Cl)[C@@H]2C=C[C@H]1C2 | -27.1 ± 0.7 |
| CC#C[Si@@H](Cl)[C@H]1C=CCC1 | -28.8 ± 0.7 |
| CC#C[Si@@H](Cl)[C@@H]1C=CCC1 | -28.8 ± 0.7 |

Reactions of C1=CCC=C1.F[SiH2]Cl

| product | reaction energy (kcal/mol) |
|---|---|
| F[Si@@H](Cl)[C@@H]1C=CCC1 | -29.1 ± 0.6 |
| F[Si@@H](Cl)[C@H]1C=CCC1 | -29.1 ± 0.6 |
| F[SiH2][C@@H]1C=C[C@H](Cl)C1 | 9.8 ± 0.6 |
| F[SiH](Cl)C1CC=CC1 | -28.6 ± 0.6 |
| F[SiH2][C@@H]1C=CC[C@@H]1Cl | 10.5 ± 0.6 |

Reactions of C#CC[SiH2]Cl.C1=CCC=C1

| product | reaction energy (kcal/mol) |
|---|---|
| Cl[SiH2]CC1=C[C@@H]2C=C[C@H]1C2 | -32.3 ± 0.7 |
| C#CC[Si@@H](Cl)[C@@H]1C=CCC1 | -28.1 ± 0.7 |
| C#CC[Si@@H](Cl)[C@H]1C=CCC1 | -28.1 ± 0.7 |
| C=C(C[SiH2]Cl)C1C=CC=C1 | -35.0 ± 0.7 |
| Cl[SiH2]CC#CC1C=CCC1 | -21.9 ± 0.7 |

Reactions of C1=CCC=C1.[SiH3]Cl

| product | reaction energy (kcal/mol) |
|---|---|
| Cl[SiH2]C1C=CCC1 | -27.9 ± 0.5 |
| [SiH3][C@@H]1C=C[C@H](Cl)C1 | 8.8 ± 0.5 |
| Cl[SiH2]C1CC=CC1 | -27.2 ± 0.5 |

Reactions of C1=CCC=C1.Cl[SiH2]Oc1ccccc1

| product | reaction energy (kcal/mol) |
|---|---|
| Cl[Si@@H](Oc1ccccc1)[C@@H]1C=CCC1 | -29.2 ± 1.0 |
| Cl[SiH2]OC1=C[C@@H]2[C@H](C=C1)[C@H]1C=C[C@@H]2C1 | 4.4 ± 1.0 |
| Cl[SiH2]O[C@@]12C=CC=C[C@@H]1[C@@H]1C=C[C@H]2C1 | 4.8 ± 1.0 |

Reactions of C1=CCC=C1.CC(C)(C)[SiH2]Cl

| product | reaction energy (kcal/mol) |
|---|---|
| CC(C)(C)[Si@@H](Cl)[C@H]1C=CCC1 | -27.5 ± 0.8 |
| CC(C)(C)[Si@@H](Cl)[C@@H]1C=CCC1 | -27.3 ± 0.8 |
| CC(C)(CC1C=CCC1)[SiH2]Cl | -16.4 ± 0.8 |
| CC(C)(C)[SiH](Cl)C1=CCC=C1.[H][H] | 0.4 ± 0.8 |

Reactions of C1=CCC=C1.CC(=O)N[SiH2]Cl

| product | reaction energy (kcal/mol) |
|---|---|
| CC(=O)N[Si@@H](Cl)[C@@H]1C=CCC1 | -29.3 ± 0.8 |
| CC(O)(N[SiH2]Cl)C1C=CC=C1 | 1.5 ± 0.8 |
| C/C(=N/[SiH2]Cl)OC1C=CCC1 | 5.6 ± 0.8 |
| O=C(CC1C=CCC1)N[SiH2]Cl | -18.8 ± 0.8 |
| CC(=O)N([SiH2]Cl)C1C=CCC1 | -11.7 ± 0.8 |
| CC(N[SiH2]Cl)OC1C=CC=C1 | 16.0 ± 0.8 |

Reactions of C1=CCC=C1.OC[SiH2]Cl

| product | reaction energy (kcal/mol) |
|---|---|
| OC[Si@@H](Cl)[C@@H]1C=CCC1 | -29.2 ± 0.6 |
| Cl[SiH2]COC1C=CCC1 | -13.0 ± 0.6 |
| O[C@@H]([SiH2]Cl)[C@H]1C=CCC1 | -21.0 ± 0.6 |
| Cl[SiH2]COC1CC=CC1 | -13.2 ± 0.6 |

Reactions of C1=CCC=C1.CO[SiH2]Cl

| product | reaction energy (kcal/mol) |
|---|---|
| CO[Si@@H](Cl)[C@H]1C=CCC1 | -28.8 ± 0.6 |
| CO[Si@@H](Cl)[C@@H]1C=CCC1 | -28.7 ± 0.6 |
| Cl[SiH2]OCC1C=CCC1 | -21.6 ± 0.6 |

Reactions of C1=CCC=C1.Fc1ccc([SiH2]Cl)cc1

| product | reaction energy (kcal/mol) |
|---|---|
| Fc1ccc([Si@@H](Cl)[C@@H]2C=CCC2)cc1 | -28.2 ± 1.0 |
| F[C@@]12C=CC([SiH2]Cl)=C[C@@H]1[C@H]1C=C[C@@H]2C1 | 0.9 ± 1.0 |
| Fc1ccc([SiH](Cl)C2CC=CC2)cc1 | -28.1 ± 1.0 |
| F[C@@H]1C=CC([SiH2]Cl)=C[C@H]1C1C=CC=C1 | 9.5 ± 1.0 |
| FC1=CCC([SiH2]Cl)=CC1C1C=CC=C1 | 8.4 ± 1.0 |
| F[C@H]1C=C[C@]([SiH2]Cl)(C2=CCC=C2)C=C1 | 9.0 ± 1.0 |

Reactions of C1=CCC=C1.[SiH3][SiH2]Cl

| product | reaction energy (kcal/mol) |
|---|---|
| [SiH3][Si@@H](Cl)[C@H]1C=CCC1 | -28.4 ± 0.6 |
| Cl[SiH2][SiH2]C1C=CCC1 | -26.4 ± 0.6 |
| [SiH3][C@@H]1C=C[C@H]([SiH2]Cl)C1 | -25.5 ± 0.6 |
| [SiH3][SiH2][C@@H]1CC=C[C@@H]1Cl | 8.7 ± 0.6 |